Loss of carbon monoxide: 5 computed examples (gas phase, electronic energies; closed-shell steps only; from a machine-learned potential, ±0.03 eV)

(barrier; eV)
O=C1C2=N[C@@H]2[C@H]1Cl → N#C/C=C/Cl.[C-]#[O+]: 0.41
C=C(C)/C(=C/C)SC=O → C=C(C)C(=S)CC.[C-]#[O+]: 1.62
C[Si](N)(C=O)CCO → C[SiH](N)CCO.[C-]#[O+]: 1.86
O=C=NC1(Br)CNC1=O → O=C1N=C(Br)CN1.[C-]#[O+]: 2.04
C=C1CO[Si](C)(C(C)=O)S1 → C=C1CO[Si](C)(C)S1.[C-]#[O+]: 3.83